Hydrogen shift, carried by another molecule, calculated barrier and reaction energy (gas phase, electronic energies; reactants and products apart; closed-shell steps only; ±3 kJ/mol)

(barrier, reaction energy; kJ/mol)
C=CCP(C)Br.N=C1CCSC1>>C=CCP(C)Br.NC1=CCSC1  307  4
CN(C=O)NS.S=C1C=C(Br)N1>>CN(C=O)NS.S=C1CC(Br)=N1  191  -30
CSC1=CN(C)O1.OC1=CSCC1>>CSC1=CN(C)O1.O=C1CCSC1  121  -46
C#[N+][O-].ClC1CO1>>ClC1CO1.[C-]#[N+]O  183  61
C#[N+][O-].FCC1CO1>>FCC1CO1.[C-]#[N+]O  278  61
C/C=C/N=O.O=C1NC12CC2>>C/C=C/N=O.OC1=NC12CC2  138  44